Calculated relative energies of isomers, kJ/mol (electronic energies, gas phase; best shapes found)

| isomer | energy |
|---|---|
| CC/C(C)=C(/N)CF | 0 |
| C[C@@H]1[C@@H](C)C1(N)CF | 34 ± 2 |
| C[C-]1[C@@H](C)[C@]1([NH3+])CF | 328 ± 2 |
| C[C@@H]1[C@@H](C)C1([NH3+])[CH-]F | 346 ± 2 |

---

| isomer | energy |
|---|---|
| C=N/C(CC=O)=N/O | 0 |
| C/N=C(\CC=O)N=O | 73 ± 2 |
| C=NC1(N=O)CCO1 | 134 ± 2 |
| C=NC(CC[O-])=[N+]=O | 286 ± 9 |